[1,3] shift of a group: 4 computed examples (gas phase, electronic energies; closed-shell steps only; machine-learned potential)

barrier, reaction energy in kJ/mol
C[C@@](N)([SiH3])[C@@](O)(F)C#CF | CC(N)([SiH3])C(F)=C=C(O)F | 249 ± 3 | -44 ± 3
CC(C)C(O)C=C=O | CC(C)/C=C/C(=O)O | 179 ± 1 | -107 ± 1
CC(C)=C(C)PO | CC(=P)C(C)(C)O | 281 ± 2 | 67 ± 2
C[C@@]1(Cl)C[C@@H]1/N=C(/Cl)Br | C[C@@]1(Cl)CC=N[C@@]1(Cl)Br | 236 ± 9 | -93 ± 3